[R]c1ccc[nH]1 with phosphaethene (addition): computed barriers for 8 substituents R (gas phase, electronic energies; relative to separate molecules; lowest routes found; machine-learned potential)

R = 2-furyl: C=P.c1c[nH]c(-c2ccco2)c1 → CPn1cccc1-c1ccco1

R,barrier / kJ/mol,reaction energy / kJ/mol
methyl,170 ± 2,-136 ± 2
4-chlorophenyl,174 ± 4,-133 ± 4
phenoxy,176 ± 4,-139 ± 4
H,176 ± 2,-137 ± 2
2-furyl,178 ± 4,-127 ± 4
2-hydroxyethyl,180 ± 3,-135 ± 3
carboxymethyl,182 ± 3,-139 ± 3
cyano,183 ± 3,-142 ± 3